Computed reactions, easiest found (gas phase, no zero-point energy; reactants and products apart; closed-shell steps only)

From C=C(C)CC#N.P
* CC(C)(P)CC#N, barrier 195 ± 9 kJ/mol, ΔE = -101 ± 2 kJ/mol  (addition)
* CC(CP)CC#N, barrier 208 ± 2 kJ/mol, ΔE = -99 ± 2 kJ/mol  (addition)

From C=C/C=C/B(O)O.Cl
* C/C=C\C(Cl)B(O)O, barrier 109 ± 2 kJ/mol, ΔE = -66 ± 2 kJ/mol  (addition)
* OB(O)C/C=C\CCl, barrier 135 ± 2 kJ/mol, ΔE = -71 ± 2 kJ/mol  (addition)
* C=CC(Cl)CB(O)O, barrier 139 ± 2 kJ/mol, ΔE = -69 ± 2 kJ/mol  (addition)
* CC(Cl)/C=C/B(O)O, barrier 152 ± 2 kJ/mol, ΔE = -69 ± 2 kJ/mol  (addition)
* C/C=C/C(Cl)B(O)O, barrier 158 ± 2 kJ/mol, ΔE = -71 ± 2 kJ/mol  (addition)
* OB(O)C/C=C/CCl, barrier 171 ± 2 kJ/mol, ΔE = -60 ± 2 kJ/mol  (addition)

From C/C=C\CCl.CS
* CCC(CCl)SC, barrier 186 ± 2 kJ/mol, ΔE = -102 ± 2 kJ/mol  (addition)
* CSC(C)CCCl, barrier 200 ± 2 kJ/mol, ΔE = -104 ± 2 kJ/mol  (addition)

From BO.C#C/C=C\C
* C=C(BO)/C=C\C, barrier 83 ± 2 kJ/mol, ΔE = -194 ± 2 kJ/mol  (addition)
* CC1C=C=C[BH2-][OH+]1, barrier 127 ± 2 kJ/mol, ΔE = 101 ± 2 kJ/mol  ([4+2] cycloaddition)
* CCC=C=CBO, barrier 155 ± 2 kJ/mol, ΔE = -158 ± 2 kJ/mol  (addition)
* C=C=CC(C)BO, barrier 179 ± 2 kJ/mol, ΔE = -128 ± 2 kJ/mol  (addition)
* BOC(C)CC#C, barrier 218 ± 2 kJ/mol, ΔE = -56 ± 2 kJ/mol  (addition)

From CC#C/C(C)=C/C=O
* C=C(C#CC)/C=C\O, barrier 135 ± 1 kJ/mol, ΔE = 24 ± 1 kJ/mol  ([1,5] hydrogen shift)
* CC#CC(C)=C=CO, barrier 301 ± 1 kJ/mol, ΔE = 105 ± 1 kJ/mol  ([1,3] hydrogen shift)
* C=C(C#CC)CC=O, barrier 343 ± 8 kJ/mol, ΔE = 18 ± 1 kJ/mol
* CC=C=C(C)C=C=O, barrier 354 ± 2 kJ/mol, ΔE = 14 ± 1 kJ/mol  ([1,5] hydrogen shift)

From C=CC=C.O
* C/C=C\CO, barrier 237 ± 1 kJ/mol, ΔE = -35 ± 1 kJ/mol  (addition)
* C=CC(C)O, barrier 243 ± 1 kJ/mol, ΔE = -47 ± 1 kJ/mol  (addition)
* C=CCCO, barrier 251 ± 1 kJ/mol, ΔE = -37 ± 1 kJ/mol  (addition)
* C=CC(=C)O.[H][H], barrier 436 ± 1 kJ/mol, ΔE = 76 ± 1 kJ/mol